Isomers by computed energy, kcal/mol (electronic energies, gas phase; best shapes found; from a machine-learned potential, ±0.6 kcal/mol)

| isomer | energy |
|---|---|
| O=[N+]([O-])NC/C=C/CF | 0 |
| [O-]/[N+](O)=N\C/C=C/CF | 8 |
| N=[N+]([O-])OC/C=C/CF | 14 |
| C=CC(CF)O[N+](=N)[O-] | 15 |

| isomer | energy |
|---|---|
| C=C/N=C(\C)N(C)C | 0 |
| C=C/N=C(/C)N(C)C | 4 |
| C=C1NC1(C)N(C)C | 29 |
| C=C1[N-]C1(C)[NH+](C)C | 56 |